Hydrogen transfer between molecules, calculated (gas phase, electronic energies; relative to separate molecules)

barrier in kJ/mol
C=NCC(=O)OC.[CH2-][S+](C)C → C=N/C=C(/[O-])OC.C[S+](C)C: 54 ± 3
C=C1C2=C1C2=O.CP(Cl)NS → C=C1C2=C([O-])C12.CP(Cl)[NH+]=S: 67 ± 3
CC(Br)c1cccs1.O=[O+][O-] → C/C(Br)=C1/C=CC=[S+]1.[O-]OO: 75 ± 9
O=[O+][O-].SCCBr → O=[O+]O.[S-]CCBr: 78 ± 9
O=[O+][O-].SCCBr → [O-]OO.[SH+]=CCBr: 79 ± 9
CC1=C(Br)CS1.ON=C=S → CC1=[S+]CC1Br.[O-]N=C=S: 84 ± 3
CN=C=C=NN.OC1COP1 → CN=C=C=[NH+]N.OC1CO[P-]1: 92 ± 9
C#CC(N)=C=N.NCS/C=C/O → C#C/C(N)=C/[NH-].[NH2+]=CS/C=C/O: 150 ± 9
BO.O=[N+]([O-])CCBr → B[O-].O=[N+](O)CCBr: 180 ± 3
CC(Br)[N+](=O)[O-].S → CC(Br)[N+](=O)O.[SH-]: 201 ± 9